Calculated relative energies of isomers, kJ/mol (electronic energies, gas phase; best shapes found; ±2 kJ/mol)

| isomer | energy |
|---|---|
| CC1=N[C@@H](S)C[C@H]1S | 0 |
| C[C@@H]1S[C@]1(C)/N=C/S | 55 |
| C=CC(C)(S)NC=S | 63 |
| C=CC(C)(S)/N=C/S | 93 |
| C[C@@H]1N(C=S)[C@@]1(C)S | 115 |
| C[C@@H]1N(C=S)[C@]1(C)S | 116 |

| isomer | energy |
|---|---|
| C/C=N/N=C/N | 0 |
| C/C=N/NC=N | 19 |
| C=CN/N=C/N | 56 |

| isomer | energy |
|---|---|
| CO/C=C1/N=CC=COC1=O | 0 |
| COC1C(C=O)=CN=C1C=O | 1 |
| CO[C@@H]1C(=C=O)N=C[C@@H]1C=O | 20 |

| isomer | energy |
|---|---|
| CNCOC(N)N1CC1 | 0 |
| CCNO/C=N/CCN | 40 |
| CCNOC(N)N1CC1 | 107 |

| isomer | energy |
|---|---|
| COP(C)(N)=O | 0 |
| COP(C)ON | 333 |
| COOP(C)N | 426 |

| isomer | energy |
|---|---|
| C=CC(=O)O/C=C(/O)C=O | 0 |
| C=C1C(=O)OC1/C(O)=C/O | 36 |
| C=C[C@@]12O[C@H](O)C(=O)[C@@H]1O2 | 85 |
| C=C=C1OC=C(O)C(O)O1 | 184 |
| C=C=C(O)O/C=C(/O)C=O | 212 |
| C=C=C1OC[C@@]2(O)O[C@H]2O1 | 226 |